Computed reactions, easiest found (gas phase, electronic energies; relative to separate molecules; machine-learned potential, ±0.8 kcal/mol)

Start: CC1=NCC1.O[C@]12C=C[C@H]1C2

| product | barrier (kcal/mol) | reaction energy (kcal/mol) | kind |
|---|---|---|---|
| C=C1CCN1[C@H]1C[C@]2(O)C[C@H]12 | 28.0 | -33.6 | addition |
| C[C@@]1([C@H]2C[C@H]3C[C@]32O)CC=N1 | 34.5 | -39.6 | addition |